Computed reactions, easiest found (gas phase, no zero-point energy; reactants and products apart; closed-shell steps only; machine-learned potential, ±0.7 kcal/mol)

BC.COCC(F)(F)F
  CBC(OC)C(F)(F)F.[H][H]   barrier 27.5 kcal/mol, energy change 3.0 kcal/mol
  BC(OC)C(F)(F)F.C   barrier 32.5 kcal/mol, energy change 1.2 kcal/mol
  CBF.COCC(F)F   barrier 52.0 kcal/mol, energy change -44.0 kcal/mol

BC.COCc1ccc(Cl)cc1
  CBC1C=C(COC)CC=C1Cl   barrier 37.6 kcal/mol, energy change -3.3 kcal/mol  (addition)
  CB[C@@]1(COC)C=C[C@H](Cl)C=C1   barrier 40.6 kcal/mol, energy change -1.0 kcal/mol  (addition)

BC.COCc1ccc(C(F)(F)F)cc1
  CB[C@@]1(C(F)(F)F)C=C[C@H](COC)C=C1   barrier 38.5 kcal/mol, energy change -1.6 kcal/mol  (addition)

BC.COCCc1ccccc1
  CB[C@@H]1C=C[C@@H](CCOC)C=C1   barrier 38.9 kcal/mol, energy change 3.3 kcal/mol  (addition)
  CBC1C=CCC(CCOC)=C1   barrier 41.0 kcal/mol, energy change 0.9 kcal/mol  (addition)

C=P(C)(C)C.COCC(=O)OC
  COCC1(OC)CP(C)(C)(C)O1   barrier 3.9 kcal/mol, energy change -15.3 kcal/mol  ([2+2] cycloaddition)

C=P(C)(C)C.COCC(N)=O
  CO/C=C(\N)OP(C)(C)(C)C   barrier 15.7 kcal/mol, energy change 0.7 kcal/mol  (addition)

C=P(C)(C)C.COCOC(F)(F)F
  C=P(C)(C)CC(F)(F)OCOC.F   barrier 51.5 kcal/mol, energy change -1.6 kcal/mol

C=P(C)(C)C.COCS
  COCSP(C)(C)(C)C   barrier -3.6 kcal/mol, energy change -19.9 kcal/mol  (addition)
  COC(S)P(C)(C)(C)C   barrier 26.5 kcal/mol, energy change -0.7 kcal/mol  (addition)
  CP(C)(C)(C)COCS   barrier 40.4 kcal/mol, energy change 5.7 kcal/mol  (addition)
  C.C=P(C)(C)SCOC   barrier 56.1 kcal/mol, energy change -14.9 kcal/mol
  CCP(C)(C)(C)OCS   barrier 59.0 kcal/mol, energy change -29.3 kcal/mol

C=P(C)(C)C.COC
  CCP(C)(C)(C)OC   barrier 63.0 kcal/mol, energy change -29.8 kcal/mol

C=P(C)(C)C.COCSC
  CCP(C)(C)(C)OCSC   barrier 58.5 kcal/mol, energy change -30.0 kcal/mol
  COP(C)(C)(C)CCSC   barrier 62.3 kcal/mol, energy change -26.9 kcal/mol
  CCP(C)(C)(C)SCOC   barrier 63.9 kcal/mol, energy change -18.4 kcal/mol

C=[N+](C)[O-].COCCCO
  COCC(CO)CN(C)O   barrier 44.8 kcal/mol, energy change -23.4 kcal/mol  (addition)

C=[N+](C)[O-].COCc1ccc(C#N)cc1
  CN(O)CCOCc1ccc(C#N)cc1   barrier 45.5 kcal/mol, energy change -22.2 kcal/mol  (addition)